Computed reactions and barriers (gas phase, electronic energies; reactants and products apart; ±0.6 kcal/mol)

reactant: FC(F)C(Cl)[CH3:1].O[BH2:2]
product: O[BH:2][CH2:1]C(Cl)C(F)F.[H:3][H:4]
bonds: broken C1-H3, B2-H4; formed C1-B2, H3-H4
barrier: 44.8 kcal/mol
reaction energy: +2.6 kcal/mol

reactant: CC(Cl)[CH:1](F)[F:2].[BH2:3][OH:4]
product: C[C@@H](Cl)[C@@H:1](F)[OH+:4][BH2-:3][F:2]
bonds: broken C1-F2; formed C1-O4, F2-B3
barrier: 55.6 kcal/mol
reaction energy: -10.6 kcal/mol

reactant: C[CH:1](C(F)F)[Cl:2].O[BH2:3]
product: C[CH2:1]C(F)F.O[BH:3][Cl:2]
bonds: broken C1-Cl2, B3-H4; formed C1-H4, Cl2-B3
barrier: 60.0 kcal/mol
reaction energy: -38.7 kcal/mol